Loss of ethane, calculated barrier and reaction energy (gas phase, electronic energies; products apart; closed-shell steps only)

barrier, reaction energy in kcal/mol
CCC(=N)C(C)O | CC.CC(O)C#N | 102.9 ± 0.5 | +11.3 ± 0.5
CC[C@H](O)[C@](F)(CC)C(C)C | CC.CCC(F)(C=O)C(C)C | 88.0 ± 0.8 | +13.1 ± 0.8
CC[Si](F)(CC)C(C)C | CC.CC[Si](F)=C(C)C | 93.2 ± 0.6 | +55.7 ± 0.6
C=C(Cl)C(N)CC | C=C(Cl)C=N.CC | 106.0 ± 0.5 | +17.7 ± 0.5
CC[Si](F)(CC)C(C)C | CC.CC[Si@]1(F)C[C@H]1C | 102.4 ± 0.7 | +42.8 ± 0.6
CCC(=O)/C=C(/C)CC | C/C=C(/C)C=C=O.CC | 84.0 ± 0.4 | +26.5 ± 0.4
CCC(=N)C(C)CO | CC.CC(C#N)CO | 102.0 ± 0.6 | +5.2 ± 0.6
CCC(=O)CC(C)CP | CC.CC1CPC(=O)C1 | 77.3 ± 0.6 | +3.8 ± 0.6
CCC(C)(N)/C(O)=C\S | C/C(N)=C(/O)C=S.CC | 59.3 ± 0.6 | +2.8 ± 0.6
CCC(Cl)=C=C(C)N | C=C(N)C#CCl.CC | 94.9 ± 0.6 | +32.3 ± 0.6